Ring opening, calculated (electronic energies, gas phase; closed-shell steps only)

barrier, reaction energy in kcal/mol
CC1NC=CO1 → C/C=[NH+]/C=C\[O-]: 21.9 ± 0.4, 10.7 ± 0.4
CC(C)(N)C1N=NB1N → CC(C)(N)/C=N/N=B/N: 28.2 ± 0.6, -1.6 ± 0.6
CC(C1=NCC1)N(C)C → C=NC(=C)C(C)N(C)C: 37.5 ± 0.6, -0.8 ± 0.6
NC1=CSC(Cl)=C=C1 → N/C(C=S)=C/C#CCl: 24.0 ± 0.6, 0.6 ± 0.6
CC[C@@H](C)[C@]12CNCO[C@H]1N2 → CCC(C)C1=[NH+][CH-]OCNC1: 63.7 ± 2.2, 26.5 ± 0.8
CC#CC1C=C(F)S1 → CC#C/C=C/C(F)=S: 18.2 ± 0.6, -16.6 ± 0.6
CC1=C(C=N)/C(=C(\C)N)C1O → CC(N)=C=C(C=N)/C(C)=C/O: 37.2 ± 0.8, 6.6 ± 0.8
C=C(C)C1=COCC=C1C → C=C/C(C)=C(\C=O)C(=C)C: 23.9 ± 0.4, 3.0 ± 0.4
O=C(O)C1=NC2=CC2C1 → C=C(N=C1C=C1)C(=O)O: 37.9 ± 0.7, -7.2 ± 0.6
O=C1OCC2=C1CP2 → C=C1C(=O)OCC1=P: 25.4 ± 0.6, -6.1 ± 0.6
CCN1[C@@H](Cl)S[C@@H]1Br → CC/[N+](=C/Cl)C([S-])Br: 42.8 ± 0.6, 22.1 ± 0.6
C=CC1=C([C]N)C1 → C=CC(=C)C#CN: 10.4 ± 0.5, -42.9 ± 0.5